Calculated reaction path (gas phase, electronic energies; ±2 kJ/mol)

C/C(=C(/N)ON)C(N)F → C/C(=C\N)C(=N)ON.F (loss of hydrogen fluoride)

Reactant (Å):
C -1.381 1.160 0.386
C -0.123 0.348 0.319
C -0.068 -0.876 -0.234
N 1.077 -1.644 -0.351
O -1.246 -1.486 -0.599
N -1.075 -2.393 -1.702
C 1.147 0.861 0.914
N 0.971 2.031 1.674
F 2.103 1.079 -0.153
H -2.188 0.648 -0.129
H -1.253 2.136 -0.088
H -1.688 1.337 1.416
H 0.949 -2.383 -1.025
H 1.888 -1.084 -0.564
H -1.584 -1.947 -2.460
H -1.630 -3.190 -1.416
H 1.639 0.103 1.523
H 0.558 2.777 1.135
H 1.842 2.348 2.070

Transition state (Å), 43 kJ/mol above it:
C -1.432 1.211 0.422
C -0.223 0.323 0.461
C -0.113 -0.834 -0.279
N 1.063 -1.393 -0.556
O -1.264 -1.386 -0.748
N -1.034 -2.463 -1.667
C 0.962 0.721 1.115
N 1.032 1.919 1.721
F 2.338 0.797 -0.285
H -2.274 0.692 -0.027
H -1.255 2.113 -0.171
H -1.729 1.524 1.424
H 1.047 -2.190 -1.165
H 1.830 -0.682 -0.570
H -1.488 -2.146 -2.518
H -1.616 -3.204 -1.291
H 1.634 -0.028 1.500
H 0.518 2.671 1.294
H 1.942 2.182 2.055

Product (Å), at -51 kJ/mol:
C -1.529 1.211 0.377
C -0.221 0.469 0.344
C -0.054 -0.762 -0.419
N 1.057 -1.316 -0.704
O -1.278 -1.264 -0.799
N -1.157 -2.460 -1.574
C 0.843 0.940 1.030
N 0.815 2.073 1.793
F 3.445 -0.514 -0.174
H -2.317 0.664 -0.128
H -1.441 2.185 -0.110
H -1.851 1.384 1.406
H 0.895 -2.179 -1.215
H 2.564 -0.828 -0.408
H -1.700 -2.250 -2.405
H -1.694 -3.136 -1.042
H 1.784 0.410 1.034
H 0.082 2.741 1.637
H 1.695 2.460 2.073

Changing bonds at start, saddle and product (Å; atoms numbered as listed): N4–H14 1.01, 1.05, 1.61; C7–F9 1.45, 1.96, 3.21; F9–H14 2.21, 1.59, 0.96


CN1C(=O)SNC1O → CN(C=O)C(=O)SN

Reactant (Å):
C -0.065 -1.477 -0.954
N 0.016 -0.127 -0.434
C -0.855 0.831 -0.871
O -1.626 0.756 -1.795
S -0.705 2.233 0.237
N 0.654 1.558 1.055
C 0.587 0.114 0.876
O -0.135 -0.511 1.891
H 0.930 -1.840 -1.207
H -0.679 -1.452 -1.849
H -0.516 -2.142 -0.220
H 1.492 1.901 0.600
H 1.591 -0.302 0.923
H -0.960 -0.029 2.007

Transition state (Å), 172 kJ/mol above it:
C -0.218 -1.551 -1.020
N -0.099 -0.214 -0.468
C -0.841 0.800 -0.951
O -1.559 0.821 -1.919
S -0.624 2.274 0.067
N 0.334 1.391 1.227
C 0.626 -0.069 0.785
O 0.129 -0.666 1.860
H 0.760 -1.912 -1.334
H -0.880 -1.499 -1.879
H -0.628 -2.218 -0.265
H 1.177 1.896 1.484
H 1.698 -0.215 0.595
H -0.141 0.672 2.079

Product (Å), at 11 kJ/mol:
C -0.823 -1.718 -0.722
N -0.072 -0.526 -0.334
C -0.339 0.661 -0.996
O -0.897 0.710 -2.065
S 0.113 2.225 -0.264
N 0.203 1.910 1.403
C 1.039 -0.706 0.470
O 1.311 -1.769 0.972
H -0.220 -2.353 -1.368
H -1.712 -1.401 -1.252
H -1.078 -2.273 0.174
H 1.092 2.200 1.786
H 1.665 0.183 0.565
H -0.550 2.370 1.891

Changing bonds at start, saddle and product (Å; atoms numbered as listed): N6–C7 1.46, 1.55, 2.90; O8–H14 0.96, 1.38, 4.63; N6–H14 2.46, 1.21, 1.01


C[C@@]1(CS)CC[C@@H]1F → CCC(F)/C(C)=C/S

Reactant (Å):
C -0.926 0.890 1.138
C -0.266 -0.011 0.108
C -1.241 -0.507 -0.943
S -1.925 0.810 -1.990
C 1.073 0.588 -0.404
C 1.818 -0.260 0.655
C 0.558 -1.113 0.820
F 0.657 -2.267 0.051
H -0.213 1.199 1.903
H -1.750 0.371 1.633
H -1.321 1.784 0.657
H -0.776 -1.254 -1.578
H -2.108 -0.970 -0.469
H -0.781 1.112 -2.614
H 1.171 1.669 -0.342
H 1.307 0.264 -1.418
H 2.059 0.300 1.556
H 2.694 -0.812 0.326
H 0.242 -1.418 1.816

Transition state (Å), 288 kJ/mol above it:
C -1.058 0.778 1.208
C -0.542 -0.235 0.245
C -1.399 -0.614 -0.894
S -1.710 0.841 -1.920
C 1.118 0.667 -0.820
C 1.691 -0.021 0.438
C 0.621 -1.055 0.732
F 0.807 -2.174 -0.055
H -0.283 1.159 1.868
H -1.810 0.282 1.829
H -1.539 1.591 0.669
H -0.982 -1.451 -1.446
H -2.373 -0.904 -0.477
H -0.074 0.979 -1.112
H 1.533 1.663 -0.978
H 1.303 0.049 -1.697
H 1.761 0.676 1.270
H 2.671 -0.467 0.281
H 0.535 -1.389 1.766

Product (Å), at -27 kJ/mol:
C -1.103 0.813 1.352
C -0.742 -0.289 0.403
C -1.550 -0.727 -0.566
S -3.124 -0.010 -0.882
C 1.738 0.716 -1.044
C 1.751 0.116 0.352
C 0.627 -0.879 0.587
F 0.810 -1.956 -0.276
H -0.684 0.623 2.341
H -2.183 0.902 1.450
H -0.716 1.776 1.012
H -1.237 -1.520 -1.227
H -3.589 -1.010 -1.634
H 0.820 1.274 -1.227
H 2.579 1.394 -1.178
H 1.808 -0.064 -1.799
H 1.670 0.900 1.108
H 2.694 -0.402 0.536
H 0.703 -1.283 1.602

Bond lengths, start to saddle to product (Å; atoms in order): C2–C5 1.55, 2.17, 3.04; C3–H13 1.09, 1.10, 2.32; S4–H14 1.34, 1.83, 4.16; S4–H13 2.35, 2.36, 1.34; C5–H14 2.93, 1.27, 1.09